Computed reactions, easiest found (gas phase, no zero-point energy; products apart; ±0.03 eV)

Reactions of C=C(C(=O)NCC)C(C)O

| product | reaction energy (eV) | barrier (eV) | kind |
|---|---|---|---|
| C=C1[C@@H](C)O[C@]1(O)NCC | 1.29 | 2.21 |  |
| C=C=C(O)NCC.CC=O | 2.54 | 2.48 | loss of acetaldehyde |
| C=C.C=C(C(=N)O)C(C)O | 1.57 | 2.86 | loss of ethylene |
| C=CC(C)O.CCN=C=O | 0.95 | 3.52 |  |
| C=CC(=O)NCC.CC=O | 0.73 | 3.92 | loss of acetaldehyde |